Computed activation energies (gas phase, no zero-point energy; machine-learned potential, ±2 kJ/mol)

reactant: N/C=C\O[N+](=O)[O-]
product: NC(C=O)ON=O
barrier: 16 kJ/mol

reactant: N/C=C\O[N+](=O)[O-]
product: N=CC=O.O=NO
barrier: 222 kJ/mol